Isomers by computed energy, kJ/mol (gas phase, no zero-point energy; best shapes found; machine-learned potential, ±2 kJ/mol)

| isomer | energy |
|---|---|
| C/N=C(\O)CF | 0 |
| CN/C(O)=C/F | 56 |
| C[NH2+]/C([O-])=C/F | 143 |

---

| isomer | energy |
|---|---|
| NO/C=C1/C=CSC1(F)S | 0 |
| FC(=S)[C@@]12CON[C@@H](C1)S2 | 16 |
| NOC/C(=C\C=S)C(F)=S | 44 |
| NOC/C(=C/C=S)C(F)=S | 51 |
| NOCC1(C(F)=S)C=CS1 | 69 |

---

| isomer | energy |
|---|---|
| N=CC(=O)CN | 0 |
| NCC1=CNO1 | 256 |
| NCC1[C]NO1 | 367 |

---

| isomer | energy |
|---|---|
| BrC1NCSS1 | 0 |
| SSC/N=C/Br | 44 |
| S=S1CN1CBr | 146 |

---

| isomer | energy |
|---|---|
| CC[C@@H]1C[C@H](N)C1=O | 0 |
| CC[C@@H]1CC(=O)[C@@H]1N | 7 |
| CC[C@@H]1C[C@@]1(O)C=N | 43 |
| CCC1CO/C1=C\N | 76 |
| CCC(=C=CN)CO | 100 |

---

| isomer | energy |
|---|---|
| CCC(C)(C=N)OC=N | 0 |
| CC/C(C)=C/NNC=O | 42 |
| CCC1(C)C=NNCO1 | 53 |
| C=C(/C=N\NCO)CC | 101 |
| CCC1(C)[C]NNCO1 | 202 |